Calculated reactions, lowest barriers found (gas phase, no zero-point energy; reactants and products apart; closed-shell steps only; from a machine-learned potential)

product, barrier, reaction energy (kJ/mol)

Reactions of C/C(=C/O)OC(=S)Br
C[C@@]1(C=O)O[C@@]1(S)Br	126 ± 2	+36 ± 2
Br.Cc1coc(=S)o1	150 ± 2	-26 ± 2
C=C(C=[OH+])OC([S-])Br	257 ± 3	+216 ± 9


Reactions of C/C=C(/N)C(N)(F)Cl
C/C=C(/N)C(=N)F.Cl	110 ± 2	+35 ± 2
C=C/C(N)=C(/N)F.Cl	132 ± 2	+72 ± 2
C/C=C(/N)C(=N)Cl.F	158 ± 2	+35 ± 2
C=C/C(N)=C(/N)Cl.F	208 ± 2	+48 ± 2


Reactions of C=C(F)OC(C)(F)Cl
C=C(F)Cl.CC(=O)F	193 ± 2	-4 ± 2
C=C(F)OC(=C)F.Cl	197 ± 2	+100 ± 2
C=C(F)OC(=C)Cl.F	281 ± 2	+95 ± 2
C=C(F)F.CC(=O)Cl	308 ± 2	+11 ± 2
C=C(F)OC(F)CCl	343 ± 2	+15 ± 2
C#CF.CC(O)(F)Cl	388 ± 2	+192 ± 2


Reactions of C[C@@](N)(F)[C@](O)(Cl)C#N
CC(N)(F)C(=O)C#N.Cl	184 ± 3	+44 ± 3
CC(=N)F.N=C=C(O)Cl	255 ± 3	+206 ± 3
CC(N)(F)C(=O)Cl.[C-]#[NH+]	298 ± 3	+97 ± 3


Reactions of C1=CN=CC1.C=C1CC(O)O1
O[C@@H]1C[C@@]2(C[C@@H]3C[C@H]2C=N3)O1	88 ± 3	-129 ± 3


Reactions of C=[N+](CO)[B-](F)(F)F
OCN(CF)B(F)F	189 ± 2	+71 ± 2


Reactions of CC(CF)(OC(=N)N)C(=O)O
CC1(CF)OC(=N)NC1(O)O	217 ± 3	+18 ± 3
CC(O)(CF)C(=O)O.N=C=N	239 ± 3	+87 ± 3
CC(O)(CF)C(=O)O.N#CN	243 ± 3	+72 ± 3


Reactions of CC1CO[Si](C)(C)C1
C=[Si](C)CC(C)CO	296 ± 2	+280 ± 3
C=C(C)C[Si](C)(C)O	341 ± 2	+9 ± 2
CC(C=O)C[SiH](C)C	343 ± 2	+161 ± 2
C.C=[Si]1CC(C)CO1	381 ± 2	+229 ± 2